Isomers by computed energy, kJ/mol (gas phase, electronic energies; best shapes found; from a machine-learned potential, ±2 kJ/mol)

C=C1NC(=O)CC1=O  0
C=C(N)C(=O)C=C=O  108
N=C1CC1(O)C=C=O  288